Calculated barriers (electronic energies, gas phase; machine-learned potential)

# C[C@H]1NC=C[C@@H]1F
* Cc1ccc[nH]1.F, barrier 38.2 ± 0.5 kcal/mol  (loss of hydrogen fluoride)
* C[C@@H]1[C@@H](F)[C@H]1C=N, barrier 64.7 ± 0.5 kcal/mol  ([1,3] shift of a group)
* C=CC(F)CC=N, barrier 71.7 ± 0.5 kcal/mol
* C=CC(F)/C=C\N, barrier 74.4 ± 0.5 kcal/mol

* * *

# C=C=NC(C)(CC)OC
* C=C(CC)OC.CC#N, barrier 35.7 ± 0.7 kcal/mol
* C=C/N=C(\C)CC.C=O, barrier 43.4 ± 0.6 kcal/mol  (loss of formaldehyde)
* C=C(C)/N=C(\CC)OC, barrier 77.7 ± 0.6 kcal/mol  ([1,3] shift of a group)

* * *

# C=C1CCSC1=C=O
* O=C1CC2=C1SCC2, barrier 33.6 ± 0.6 kcal/mol  (ring closure (ring of 4))
* C#CCCSC#CO, barrier 81.3 ± 0.6 kcal/mol
* CC(=C=C=O)CC=S, barrier 83.0 ± 2.1 kcal/mol